Easiest reactions found, calculated (gas phase, electronic energies; products apart; closed-shell steps only; ±1.5 kJ/mol)

Reactions of CCC1COC=C1C

| product | barrier (kJ/mol) | reaction energy (kJ/mol) |
|---|---|---|
| CC[C@@H]1CO[C][C@@H]1C | 272 | +172 |
| CC/C(C)=C(\C)C=O | 283 | -13 |
| CCC1=C(C)[CH-][OH+]C1 | 351 | +315 |

Reactions of CCCC1CC(=O)O1

| product | barrier (kJ/mol) | reaction energy (kJ/mol) |
|---|---|---|
| C=CCCC.O=C=O | 169 | -38 |
| C=C=O.CCCC=O | 236 | +129 |
| CCCC(O)C=C=O | 348 | +75 |

Reactions of C[BH2-]C(C)C=[N+](C)C

| product | barrier (kJ/mol) | reaction energy (kJ/mol) |
|---|---|---|
| CBC(CC)N(C)C | 50 | -52 |
| B[C@@H](C)[C@@H](C)N(C)C | 125 | -6 |
| CB/C(C)=C\N(C)C.[H][H] | 158 | +43 |
| BCC(C)CN(C)C | 219 | -16 |
| C.CC1[BH2-]C[N+](C)=C1 | 260 | 0 |